Calculated relative energies of isomers, kcal/mol (electronic energies, gas phase; best shapes found; ±0.6 kcal/mol)

isomer,energy
C[C@H]1CPC[C@]1(C)S,0.0
CCCPCC(C)=S,13.8
CPCC(C)C(C)=S,14.6

isomer,energy
C[C@H]1C[C@H](Br)CC1=O,0.0
C[C@H]1C[C@H](Br)C=C1O,8.8
CC1=C(O)CC(Br)C1,10.2
CC(=C=O)CC(C)Br,22.9
CCCC(Br)C=C=O,23.3
C=C(Br)C/C(O)=C/C,29.2
C=C(O)C(C)/C=C/Br,31.2

isomer,energy
CO[C@](O)(F)[C@@]1(C)CCC=N1,0.0
[C-]#[N+][C@](C)(CC)[C@@](O)(F)OC,21.8
CO[C@](O)(F)[C@@]1(C)CC[C]N1,36.7

isomer,energy
C[C@H](Cl)[C@H]1C(=O)N(C)O[C@H]1C,0.0
C=C[C@H](C(=O)N(C)O)[C@H](C)Cl,13.5
C=NO[C@@H](C)[C@H](C=O)[C@H](C)Cl,23.6
C[C@H](Cl)C1=C([O-])N(C)[OH+][C@H]1C,63.5